Loss of carbon monoxide, calculated (electronic energies, gas phase; products apart; closed-shell steps only; from a machine-learned potential)

barrier, reaction energy in kcal/mol
CC1(S)C=C[C]O1 | C=CC(C)=S.[C-]#[O+] | 42 ± 2 | -40 ± 1
O=C=C(C=O)C(=S)C=O | O=C=C=C(S)C=O.[C-]#[O+] | 45 ± 1 | 23 ± 1
C/C=C(/C=O)C1=CC1 | CC=C=C1CC1.[C-]#[O+] | 53 ± 1 | 5 ± 1
N#C/C=C(/N)C=O | N#C/C=C\N.[C-]#[O+] | 86 ± 1 | 2 ± 1
C[C@@]12COC(=O)[C@]1(N)C2 | CC1(CO)CC1=N.[C-]#[O+] | 102 ± 1 | 44 ± 1
C=C1CCOC(=O)C1(C)F | C=C1CCOC1(C)F.[C-]#[O+] | 103 ± 1 | 9 ± 1